Addition, calculated reaction energy and barrier (electronic energies, gas phase; relative to separate molecules; closed-shell steps only; machine-learned potential)

reaction energy, barrier in kcal/mol
C=CC(C)=O.[CH2-][S+](C)C>>C/C([O-])=C/CC[S+](C)C  -25.9 ± 0.6  4.3 ± 0.6
BrC1=C[C@H]2C[C@@H]12.S=C1CN1>>Br[C@@]1(SC2=NC2)C[C@H]2C[C@H]21  -35.2 ± 0.7  17.2 ± 0.8
C=C1CC1=S.CC(=O)C(=O)F>>C=C1C=C1SC(C)(O)C(=O)F  -6.8 ± 0.8  27.0 ± 0.8
C#CC(C)(F)Br.C/C=C(/C)SN>>C=C[C@](C)(/C=C/[C@@](C)(F)Br)SN  -41.1 ± 0.8  29.5 ± 0.8
C/C(C#N)=C\S.CC(O)/C=C\S>>C/C(C#N)=C\S[C@H](S)C[C@H](C)O  -22.4 ± 0.8  36.9 ± 2.2
N=C/C(Cl)=C\N.O=C(S)C1CN1>>N=CC(Cl)(C=N)[C@](O)(S)[C@H]1CN1  5.2 ± 0.8  42.0 ± 0.8
C=C(C#N)CBr.CC(S)(Br)CS>>C=C(CBr)C(=N)SC(C)(Br)CS  -8.1 ± 0.8  47.3 ± 0.9
O=C=C=CCBr.SSCC1CO1>>O=C(/C=C/CBr)C1(CSS)CO1  -46.0 ± 0.8  48.4 ± 2.2
BrOC1C=NC1.O=C1BNCO1>>O[C@]1([C@H]2N=C[C@@H]2OBr)BNCO1  -4.2 ± 0.8  49.2 ± 1.0
C/N=C1\CC1Cl.CP1=NC=1F>>C/N=C1\C[C@]1(Cl)[C@@]1(F)NP1C  -30.8 ± 0.8  73.0 ± 0.8